Lowest calculated barriers found (electronic energies, gas phase; reactants and products apart; closed-shell steps only; ±0.6 kcal/mol)

reaction, barrier, reaction energy (kcal/mol)
CC(=O)OCCC(=O)O.NN >> CC(=O)OCCC(=O)NN.O  41.8  -7.0
CC(=O)OCCC(=O)O.NN >> CCOC(C)=O.NNC(=O)O  78.9  -11.3
C=CCC(=O)OC.NN >> C=CCC(O)(NN)OC  38.0  -2.6
C=CCC(=O)OC.NN >> COC(=O)CCCNN  45.6  -21.7
C=CCC(=O)OC.NN >> COC(=O)CC(C)NN  46.7  -24.6
C=CCC(=O)OC.NN >> C=CCC(=O)O.CNN  65.9  -5.4